Isomers by computed energy, kcal/mol (electronic energies, gas phase; best shapes found; machine-learned potential, ±0.6 kcal/mol)

isomer,energy
C/C(O)=C(\O)C(F)=S,0.0
CC(=O)/C(O)=C(/F)S,5.7
CC(=O)[C@]1(O)S[C@H]1F,6.7
C=C(O)C(=O)C(F)S,7.7
C=C(O)C(O)C(F)=S,14.8
C/C(O)=C1/OC1(F)S,40.1

---

isomer,energy
C/N=C\C(C)C(C)=O,0.0
C=N/C=C(/C)C(C)O,8.0
C/N=C/[C@]1(C)O[C@@H]1C,17.7
CC1=CN(C)OC1C,34.6